Computed barriers and reaction energies (gas phase, electronic energies; products apart; ±3 kJ/mol)

C#CC(=C=[C:2](CC)[Br:3])[CH3:1]>>C#CC(C#[C:2]CC)=[CH2:1].[BrH:3]
broken C1–H4, C2–Br3; formed Br3–H4
barrier 180 kJ/mol, ΔE 82 kJ/mol

CC[C:2](=C=C(C)C#[CH:1])[Br:3]>>CC[C:2]#CC(C)=C=[CH:1][Br:3]
broken C2–Br3; formed C1–Br3
barrier 187 kJ/mol, ΔE -2 kJ/mol

CC([C:2]#[CH:1])=[C:3]=C(Br)[CH2:4]C>>CC1=[C:3](/C(Br)=[CH:4]/C)[C:2]1=[CH2:1]
broken C4–H5; formed C1–H5, C2–C3
barrier 201 kJ/mol, ΔE -1 kJ/mol

C#C[C:1](C)=[C:2]=C(Br)C[CH3:3]>>C#C[C:1]1(C)[CH:2]=C(Br)C[CH2:3]1
broken C3–H4; formed C1–C3, C2–H4
barrier 448 kJ/mol, ΔE -108 kJ/mol